Calculated reactions (gas phase, electronic energies; relative to separate molecules; machine-learned potential)

reaction, barrier (eV)
C=[O+][O-].CN(C)C1CO1 >> CN(C)[C]COCOO  -0.07 ± 0.03
C=[O+][O-].CN(C)C1CO1 >> CN(C)[C@H]1O[C@@H]1COO  0.88 ± 0.03
C=[O+][O-].CN(C)C1CO1 >> C=O.C=O.CN(C)C=O  1.43 ± 0.09